Computed barriers and reaction energies (electronic energies, gas phase; relative to the pair in contact; products in contact; ±0.6 kcal/mol)

reactant: C[CH2:1][Cl:2].N#C[CH2-:3]
product: C[CH2:1][CH2:3]C#N.[Cl-:2]
bonds: broken C1–Cl2; formed C1–C3
barrier: 9.7 kcal/mol
reaction energy: -54.0 kcal/mol

reactant: C[CH2:1][Cl:2].[CH2-]C#[N:3]
product: C=C=[N:3][CH2:1]C.[Cl-:2]
bonds: broken C1–Cl2; formed C1–N3
barrier: 15.5 kcal/mol
reaction energy: -16.4 kcal/mol

reactant: N#C[CH2-:4].[CH3:1][CH2:2][Cl:3]
product: N#C[CH3:4].[CH2:1]=[CH2:2].[Cl-:3]
bonds: broken C1–H5, C2–Cl3; formed H5–C4
barrier: 18.6 kcal/mol
reaction energy: -31.1 kcal/mol

reactant: C[CH2:1]Cl.N#C[CH2-:2]
product: C[CH-:1]Cl.N#C[CH3:2]
bonds: broken C1–H3; formed H3–C2
barrier: 22.4 kcal/mol
reaction energy: 19.3 kcal/mol

* * *

reactant: C[CH:1](Cl)C(F)(F)F.N#C[CH2-:2]
product: C[C-:1](Cl)C(F)(F)F.N#C[CH3:2]
bonds: broken C1–H3; formed H3–C2
barrier: 9.2 kcal/mol
reaction energy: 2.0 kcal/mol

reactant: C[CH:1](C(F)(F)F)[Cl:2].N#C[CH2-:3]
product: C[CH:1](C(F)(F)F)[CH2:3]C#N.[Cl-:2]
bonds: broken C1–Cl2; formed C1–C3
barrier: 15.2 kcal/mol
reaction energy: -58.4 kcal/mol

reactant: FC(F)(F)[CH:2]([CH3:1])[Cl:3].N#C[CH2-:4]
product: FC(F)(F)[CH:2]=[CH2:1].N#C[CH3:4].[Cl-:3]
bonds: broken C1–H5, C2–Cl3; formed H5–C4
barrier: 17.5 kcal/mol
reaction energy: -35.1 kcal/mol

reactant: CC(Cl)[C:1](F)(F)[F:2].N#C[CH2-:3]
product: CC(Cl)[C:1](F)(F)[CH2:3]C#N.[F-:2]
bonds: broken C1–F2; formed C1–C3
barrier: 40.0 kcal/mol
reaction energy: -5.7 kcal/mol

* * *

reactant: COCC[CH2:1][Cl:2].N#C[CH2-:3]
product: COCC[CH2:1][CH2:3]C#N.[Cl-:2]
bonds: broken C1–Cl2; formed C1–C3
barrier: 9.3 kcal/mol
reaction energy: -56.4 kcal/mol

reactant: COC[CH2:1][CH2:2][Cl:3].N#C[CH2-:4]
product: COC[CH:1]=[CH2:2].N#C[CH3:4].[Cl-:3]
bonds: broken C1–H5, C2–Cl3; formed H5–C4
barrier: 16.8 kcal/mol
reaction energy: -32.5 kcal/mol

reactant: COCC[CH2:1]Cl.N#C[CH2-:2]
product: COCC[CH-:1]Cl.N#C[CH3:2]
bonds: broken C1–H3; formed H3–C2
barrier: 22.4 kcal/mol
reaction energy: 17.8 kcal/mol

reactant: CO[CH2:1]CCCl.N#C[CH2-:2]
product: CO[CH-:1]CCCl.N#C[CH3:2]
bonds: broken C1–H3; formed H3–C2
barrier: 25.6 kcal/mol
reaction energy: 23.9 kcal/mol

reactant: ClCCCO[CH3:1].N#C[CH2-:2]
product: ClCCCO[CH2-:1].N#C[CH3:2]
bonds: broken C1–H3; formed H3–C2
barrier: 28.4 kcal/mol
reaction energy: 26.8 kcal/mol